Computed reactions and their energies (gas phase, electronic energies; products apart; machine-learned potential)

**CC#C/C(SNO)=C(\C)CN**
* CC#C/C(=[S+]/N[O-])C(C)CN, energy change 26.2 ± 0.8 kcal/mol  ([1,5] hydrogen shift)
* CC#C/C(S)=C(\C)CN.N=O, energy change 23.9 ± 0.8 kcal/mol
* C=C(C)C(=C=C(C)N)SNO, energy change -3.5 ± 0.8 kcal/mol  ([1,5] shift of a group)

---

**N=C1CC1N**
* C=C1NC1N, energy change 0.3 ± 0.4 kcal/mol  ([1,3] shift of a group)
* C=CN.[C-]#[NH+], energy change 0.3 ± 0.4 kcal/mol  (retro-[2+1] cycloaddition)
* N#CCCN, energy change -41.5 ± 0.3 kcal/mol

---

**C[C@@H]1C[C@@H](NC=S)SS1**
* C[C@@H]1C[C@@H](/N=C/S)SS1, energy change 9.9 ± 0.6 kcal/mol  ([1,3] hydrogen shift)
* CC1CC(/N=C\[S-])[SH+]S1, energy change 47.9 ± 0.6 kcal/mol  ([1,3] hydrogen shift)
* C[C@@H]1CC=[NH+][C@H]([S-])SS1, energy change 33.0 ± 0.6 kcal/mol  ([1,3] shift of a group)
* CC(C/C=[NH+]/C=S)S[S-], energy change 42.1 ± 2.1 kcal/mol  (ring opening)
* CC1C=CSS1.N=CS, energy change 31.7 ± 0.6 kcal/mol
* CC(C/C=N/C=S)SS, energy change 24.0 ± 0.6 kcal/mol
* C[C@@]12C[C@@H](N[C@H]1S)SS2, energy change 3.1 ± 0.6 kcal/mol

---

**CNC(S)(C=O)CS**
* C[NH2+]C([S-])(C=O)CS, energy change 9.1 ± 0.6 kcal/mol  ([1,3] hydrogen shift)
* CN/C(C=O)=C\S.S, energy change 10.1 ± 0.6 kcal/mol  (loss of hydrogen sulfide)
* CN[C@@]1(CS)S[C@H]1O, energy change 0.7 ± 0.6 kcal/mol
* C=S.CN/C(S)=C\O, energy change 30.3 ± 0.6 kcal/mol
* CNC(=S)CS.[C-]#[O+].[H][H], energy change 11.2 ± 0.6 kcal/mol

---

**CP(O)C(C)(C)C#CCl**
* CC(C)=C=CCl.CP=O, energy change 16.1 ± 0.6 kcal/mol
* CC1(C)C2=C(Cl)P21(C)O, energy change 24.2 ± 0.6 kcal/mol
* C=PO.CC(C)=C=CCl, energy change 20.9 ± 0.6 kcal/mol

---

**C[C@@H]1[C@H]2PN2O[C@]1(C)C(F)=S**
* C[C@H](C[N+]#P)[C@](C)([O-])C(F)=S, energy change 3.8 ± 0.8 kcal/mol
* C[C@H]([C@@H]1N=P1)[C@](C)(O)C(F)=S, energy change -24.4 ± 0.8 kcal/mol